Calculated reaction energies (gas phase, electronic energies; reactants and products apart; closed-shell steps only; from a machine-learned potential, ±0.6 kcal/mol)

OC1(O)COCC(=S)O1
  O=C(O)COCC(=O)S   ΔE -11.6 kcal/mol
  O=C(O)COCC(O)=S   ΔE -8.5 kcal/mol
  O.O=C1COCC(=S)O1   ΔE 6.9 kcal/mol
  OC1(O)COC=C(S)O1   ΔE 5.8 kcal/mol
  O[C@@]12COC[C@@](S)(O1)O2   ΔE 17.2 kcal/mol

* * *

CC#C/C=C/CSC
  C=CCC#CC.C=S   ΔE 30.9 kcal/mol

* * *

BrSOC1=CC1.C=CC(=C)C=S
  S=CC1=CC[C@H]2C[C@@]2(OSBr)C1   ΔE -80.7 kcal/mol
  S=CC1=CC[C@]2(OSBr)C[C@@H]2C1   ΔE -80.6 kcal/mol
  C=CC(=C)CSC1(OSBr)C=C1   ΔE -29.3 kcal/mol

* * *

C=C1O[C@H]2CN(N)[C@@H]12
  CC1=CC(CN=N)O1   ΔE -10.2 kcal/mol
  NN1C[C@@H]2CC(=O)[C@@H]21   ΔE -15.8 kcal/mol

* * *

ClC1=C=NSSC1
  N#CC1(Cl)CS1=S   ΔE -17.7 kcal/mol
  [S-][N+]#CC1(Cl)CS1   ΔE -4.9 kcal/mol

* * *

C=C(C(=O)O)C(O)Cl
  C=C(C=O)C(=O)O.Cl   ΔE 9.8 kcal/mol
  C=C=C(O)O.O=CCl   ΔE 58.4 kcal/mol
  C=C1C(=O)OC1Cl.O   ΔE 29.0 kcal/mol
  OC1=C(C(O)Cl)CO1   ΔE 41.4 kcal/mol
  C[C@]1([C@@H](O)Cl)OC1=O   ΔE 26.9 kcal/mol
  C[C@]1(C(=O)O)O[C@@H]1Cl   ΔE 14.5 kcal/mol
  C=CC(O)Cl.O=C=O   ΔE -1.7 kcal/mol
  C[C@]1(C(=O)O)O[C@H]1Cl   ΔE 16.2 kcal/mol
  C=CC(=O)O.O=CCl   ΔE 13.5 kcal/mol

* * *

CBN(C)COC=S
  CB1SCOCN1C   ΔE -26.7 kcal/mol
  CC1OCN(C)BS1   ΔE -21.9 kcal/mol
  CN(BCC=S)CO   ΔE 4.7 kcal/mol

* * *

CC1C=C=NOCC1
  C[C@H]1CCO[C@H]1C#N   ΔE -72.3 kcal/mol

* * *

C#CCC(=C)NNC
  C#CCC(C)=N.C=N   ΔE -7.3 kcal/mol
  C#CC/C(C)=N\NC   ΔE -9.6 kcal/mol
  C#CCC(=C)N.C=N   ΔE -4.3 kcal/mol
  C=C(NNC)C1C=C1   ΔE 20.8 kcal/mol
  C#CNNC.C=C=C   ΔE 45.4 kcal/mol

* * *

CC1(C#CN=O)CO1
  C=O.CC#CC#[N+][O-]   ΔE -13.8 kcal/mol
  C=C(C#CN=O)CO   ΔE -11.8 kcal/mol
  CC1(C(=O)C#N)CO1   ΔE -88.7 kcal/mol
  ON=C=C1CC12CO2   ΔE 5.7 kcal/mol
  CC1=C=C=NOCO1   ΔE -6.4 kcal/mol

* * *

CCCC#CSC#CO
  CCC/C=C1\SC1=C=O   ΔE -29.0 kcal/mol
  CCC=C=C=[S+]/[C-]=C/O   ΔE 23.3 kcal/mol
  CCCC#C[S+]=C=C[O-]   ΔE 8.7 kcal/mol
  C=C.C=C=CSC#CO   ΔE 25.6 kcal/mol

* * *

O=C1NNCC(=S)C1=O
  O=C1C(=S)CNN=C1O   ΔE 2.6 kcal/mol
  O=C1NN2CC2(S)C1=O   ΔE 9.0 kcal/mol
  N=NCC(=S)C(O)=C=O   ΔE 28.0 kcal/mol
  O=C1[NH2+]NC=C([S-])C1=O   ΔE 51.6 kcal/mol
  N=CC(=S)C(=O)C(=N)O   ΔE -9.3 kcal/mol
  C=NNC(=O)C(=O)C=S   ΔE 8.2 kcal/mol
  O=C1NN2CC(=S)C12O   ΔE 26.1 kcal/mol